Computed activation energies (electronic energies, gas phase; closed-shell steps only)

reactant: CCC(O)(CF)NN
product: CCC(=O)CF.NN
barrier: 178 ± 2 kJ/mol

reactant: CCC(O)(CF)NN
product: CC/C(CF)=[NH+]/[NH-].O
barrier: 229 ± 2 kJ/mol

reactant: CCC(O)(CF)NN
product: CC/C(CF)=N\N.O
barrier: 237 ± 2 kJ/mol

reactant: CCC(O)(CF)NN
product: CC.N/N=C(\O)CF
barrier: 394 ± 2 kJ/mol

reactant: CCC(C)(CCl)NC
product: CCCC(C)(Cl)NC
barrier: 223 ± 2 kJ/mol

reactant: CCC(C)(CCl)NC
product: CC/C(C)=C/Cl.CN
barrier: 276 ± 2 kJ/mol

reactant: CCC(C)(CCl)NC
product: C/C=C(\C)CCl.CN
barrier: 314 ± 2 kJ/mol

reactant: CCC(C)(CCl)NC
product: C=C(CC)NC.CCl
barrier: 347 ± 2 kJ/mol

reactant: CCC(C)(CCl)NC
product: C/N=C(/C)CCl.CC
barrier: 423 ± 2 kJ/mol

reactant: CCC(C)(CCl)NC
product: C/N=C(\C)CCl.CC
barrier: 425 ± 2 kJ/mol

reactant: CCC(C)(CCl)NC
product: C.CC/C(CCl)=N/C
barrier: 443 ± 2 kJ/mol

reactant: NCN1OP1
product: NC/N=[PH+]\[O-]
barrier: 99 ± 8 kJ/mol

reactant: NCN1OP1
product: C=NOPN
barrier: 158 ± 2 kJ/mol

reactant: NCN1OP1
product: N/C=N/OP
barrier: 219 ± 2 kJ/mol

reactant: NCN1OP1
product: NC[NH+]1O[P-]1
barrier: 226 ± 1 kJ/mol

reactant: NCN1OP1
product: C=N.N1OP1
barrier: 246 ± 2 kJ/mol

reactant: C[C@@H](O)[C@](O)(F)CF
product: CC(O)C(=O)CF.F
barrier: 205 ± 2 kJ/mol

reactant: C[C@@H](O)[C@](O)(F)CF
product: CCO.O=C(F)CF
barrier: 409 ± 2 kJ/mol

reactant: C=NC(O)(CSC)C(C)C
product: C/N=C(\O)CSC.C=CC
barrier: 231 ± 3 kJ/mol

reactant: C=NC(O)(CSC)C(C)C
product: C=N/C(=C\SC)C(C)C.O
barrier: 263 ± 3 kJ/mol

reactant: C=NC(O)(CSC)C(C)C
product: C=N.CSCC(=O)C(C)C
barrier: 349 ± 3 kJ/mol

reactant: C=NC(O)(CSC)C(C)C
product: C=NC(=O)C(C)C.CSC
barrier: 351 ± 3 kJ/mol

reactant: C=NC(O)(CSC)C(C)C
product: C=NC(=O)CSC.CCC
barrier: 357 ± 3 kJ/mol

reactant: C[C@@H]1[C@@H](N)NCC(=O)N1C
product: CC1C=NCC(=O)N1C.N
barrier: 240 ± 3 kJ/mol

reactant: C[C@@H]1[C@@H](N)NCC(=O)N1C
product: C=N[C@H](N)[C@@H](C)N(C)C=O
barrier: 475 ± 3 kJ/mol